Calculated reaction path (electronic energies, gas phase; machine-learned potential, ±0.5 kcal/mol)

C[C@]12ONC[C@H]1O2 → CC1ONCC1=O

Reactant (Å):
C 0.7 1.5 -1.3
C 0.1 0.3 -0.5
O -1.2 0.6 -0.0
N -1.6 -0.5 0.8
C -0.3 -1.0 1.4
C 0.7 -0.7 0.3
O 0.2 -1.0 -1.0
H 1.7 1.2 -1.6
H 0.7 2.4 -0.7
H 0.1 1.7 -2.1
H -1.9 -1.2 0.1
H -0.1 -0.5 2.3
H -0.4 -2.1 1.6
H 1.8 -0.8 0.5

Transition state (Å), 40.0 kcal/mol above it:
C 0.4 1.3 -1.5
C 0.0 0.5 -0.4
O -1.1 0.8 0.3
N -1.1 -0.1 1.5
C -0.2 -1.3 1.1
C 0.8 -0.6 0.2
O 1.7 -1.3 -0.5
H 1.5 1.2 -1.7
H 0.1 2.4 -1.4
H -0.1 0.9 -2.4
H -2.1 -0.4 1.4
H 0.2 -1.7 2.0
H -0.8 -2.0 0.5
H 1.3 0.2 0.9

Product (Å), at -14.3 kcal/mol:
C 0.5 1.2 -1.5
C 0.3 0.7 -0.1
O -1.0 0.7 0.3
N -1.0 -0.2 1.5
C -0.3 -1.4 1.0
C 0.8 -0.7 0.1
O 1.8 -1.3 -0.3
H 1.5 1.1 -1.8
H 0.2 2.3 -1.5
H -0.1 0.6 -2.1
H -2.0 -0.4 1.6
H 0.1 -2.0 1.8
H -0.9 -2.0 0.3
H 0.9 1.3 0.6

Bond lengths, start to saddle to product (Å; atoms in order): C2–O7 1.42, 2.44, 2.44; C6–H14 1.08, 1.19, 2.13; C2–H14 2.25, 1.82, 1.10